Computed reactions and barriers (gas phase, no zero-point energy; products apart; closed-shell steps only)

C(=[NH2+:1])[O:2]c1ccccc1>>C(=[NH:1])[OH+:2]c1ccccc1
broken N1–H3; formed O2–H3
ΔE 41.1 ± 0.6 kcal/mol, activation energy 60.6 ± 0.6 kcal/mol

C(O[c:2]1cccc[cH:3]1)=[NH2+:1]>>C1=C[C@@H:2]2OC=[NH+:1][C@H:3]2C=C1
broken N1–H4; formed N1–C3, C2–H4
ΔE 30.4 ± 0.7 kcal/mol, activation energy 63.8 ± 0.6 kcal/mol

* * *

CCC(/C=C/CN)C([CH3:1])=[NH:2]>>CCC(/C=C/CN)C(=[CH2:1])[NH2:2]
broken C1–H3; formed N2–H3
ΔE 4.9 ± 0.7 kcal/mol, activation energy 69.1 ± 0.7 kcal/mol

CCC(C(C)=[NH:3])/[CH:1]=[CH:2]/CN>>CC[C@@H]1C(C)=[N:3][C@@H:2](CN)[CH2:1]1
broken N3–H4; formed C1–H4, C2–N3
ΔE -18.6 ± 0.7 kcal/mol, activation energy 87.5 ± 0.8 kcal/mol

CCC(/C=C/CN)[C:1]([CH3:2])=[NH:3]>>CCC(/C=C/CN)[C:1]#[N:3].[CH4:2]
broken C1–C2, N3–H4; formed C2–H4
ΔE 3.8 ± 0.7 kcal/mol, activation energy 100.1 ± 0.7 kcal/mol

CC[CH:1](/C=C/CN)[C:2](=N)[CH3:3]>>CC[C:1](/C=C/CN)=[C:2]=N.[CH4:3]
broken C1–H4, C2–C3; formed C3–H4
ΔE 28.2 ± 0.7 kcal/mol, activation energy 101.2 ± 0.7 kcal/mol

CC[CH:1](/C=C/CN)[C:2](C)=[NH:3]>>CC[CH2:1]/C=C/CN.C[C:2]#[N:3]
broken C1–C2, N3–H4; formed C1–H4
ΔE 5.8 ± 0.7 kcal/mol, activation energy 102.5 ± 0.7 kcal/mol

CCC(/C=[CH:1]/[CH2:2][NH2:3])C(C)=N>>CCC(C=[CH2:1])C(C)=N.[CH2:2]=[NH:3]
broken C1–C2, N3–H4; formed C1–H4
ΔE 23.1 ± 0.7 kcal/mol, activation energy 107.5 ± 0.7 kcal/mol

* * *

C/C(=C(\C=N)[CH3:1])[NH:2][OH:3]>>CC(C(C=N)=[CH2:1])=[NH:2].[OH2:3]
broken C1–H4, N2–O3; formed O3–H4
ΔE -26.1 ± 0.6 kcal/mol, activation energy 42.7 ± 2.1 kcal/mol

C/C(C=N)=C(/[CH3:1])[NH:2]O>>C/C(=C\[NH-])C(=[CH2:1])[NH2+:2]O
broken C1–H3; formed N2–H3
ΔE 49.7 ± 0.6 kcal/mol, activation energy 71.7 ± 0.6 kcal/mol

C/C(C=[NH:1])=[C:2](/C)N[OH:3]>>C/C(=C\[NH2:1])[C:2]1(C)N[O:3]1
broken O3–H4; formed N1–H4, C2–O3
ΔE 3.9 ± 0.6 kcal/mol, activation energy 83.9 ± 0.6 kcal/mol

C/C(C=[NH:1])=C(/C)[NH:2]O>>CC(/C(C)=C/[NH2:1])=[N:2]/O
broken N2–H3; formed N1–H3
ΔE -11.5 ± 0.6 kcal/mol, activation energy 93.9 ± 0.6 kcal/mol

* * *

CC(/C=C(/CO)[PH:2]O)=[S:1]>>C/C(=C/C(CO)=[P:2]\O)[SH:1]
broken P2–H3; formed S1–H3
ΔE -6.7 ± 0.6 kcal/mol, activation energy 15.9 ± 0.7 kcal/mol

C[C:1](/C=C(/CO)[PH:3]O)=[S:2]>>C[C:1]1([SH:2])C=C(CO)[P:3]1O
broken P3–H4; formed C1–P3, S2–H4
ΔE -5.9 ± 0.7 kcal/mol, activation energy 48.9 ± 0.6 kcal/mol

C[C:1](=[S:2])/[CH:3]=C(/CO)P[OH:4]>>C[C@@H:1]1[S:2][C@H:3]1/C(CO)=[PH+]\[O-:4]
broken O4–H5; formed C1–H5, S2–C3
ΔE 6.0 ± 0.6 kcal/mol, activation energy 52.3 ± 2.1 kcal/mol

* * *

C[CH:1]1N=CC(O)=[C:2](O)NN1>>C[C:1]1=NC=C(O)[CH:2](O)NN1
broken C1–H3; formed C2–H3
ΔE -1.1 ± 0.7 kcal/mol, activation energy 38.5 ± 0.7 kcal/mol

CC1N[NH:2]C(O)=C(O)C=[N:1]1>>CC1N[N:2]=C(O)C(O)=C[NH:1]1
broken N2–H3; formed N1–H3
ΔE -7.6 ± 0.7 kcal/mol, activation energy 42.2 ± 0.7 kcal/mol

CC1N=C[C:1]([OH:2])=C([OH:3])NN1>>C[C@H]1N=C[C@H:1]([OH:2])C(=[O:3])NN1
broken O2–H4, O3–H5; formed C1–H4, O2–H5
ΔE -15.2 ± 0.7 kcal/mol, activation energy 54.7 ± 0.7 kcal/mol

CC1[N:1]=CC(O)=C(O)N[NH:2]1>>CC1[NH:1]C=C(O)[C-](O)[NH+]=[N:2]1
broken N2–H3; formed N1–H3
ΔE 17.9 ± 0.7 kcal/mol, activation energy 71.8 ± 0.7 kcal/mol

* * *

CC[C@@:1]12C(F)=[CH:3][C@@H]1[O:2]2>>CC[C:1]1=C(F)[C@H:3]2[C@@H]1[O:2]2
broken C1–O2; formed O2–C3
ΔE 1.1 ± 0.6 kcal/mol, activation energy 18.3 ± 0.6 kcal/mol

CC[C@:1]12O[C@H:2]1C=C2F>>CC[c:1]1o[cH:2]cc1F
broken C1–C2
ΔE -59.1 ± 0.6 kcal/mol, activation energy 37.4 ± 2.1 kcal/mol

CC[C@@:1]12C(F)=[CH:4][C@@H:3]1[O:2]2>>CC[C:1]1=C(F)[CH2:4][C:3]1=[O:2]
broken C1–O2, C3–H5; formed C4–H5
ΔE -47.7 ± 0.6 kcal/mol, activation energy 43.9 ± 2.1 kcal/mol